Computed activation energies (gas phase, no zero-point energy; relative to separate molecules; closed-shell steps only)

**CC[SiH2]C=S.CPC(C)=S**
  CC[SiH2]C(S)S/C(C)=P\C   barrier 0.26 ± 0.03 eV
  C=C(PC)SC(S)[SiH2]CC   barrier 0.47 ± 0.03 eV
  C=C(PC)SSC[SiH2]CC   barrier 0.51 ± 0.03 eV
  CC/[SiH]=C\SSC(C)PC   barrier 0.77 ± 0.03 eV
  CC/[SiH]=C\SC(C)(S)PC   barrier 0.83 ± 0.03 eV
  CP[C@@](C)(S)[C@@H](C)[SiH2]C=S   barrier 2.62 ± 0.03 eV
**CCC(C)(NO)C(C)=S**
  CC/C(C)=C(/C)S.N=O   barrier 1.96 ± 0.03 eV
  CC/C(C)=N/O.C[C]S   barrier 2.60 ± 0.03 eV
  C=C(S)C(C)(CC)NO   barrier 2.69 ± 0.03 eV
  CC[C@@]1(C)NOS[C@H]1C   barrier 2.72 ± 0.09 eV
  CCNC(C)(O)C(C)=S   barrier 3.52 ± 0.03 eV
  CC.CC(=S)/C(C)=N\O   barrier 4.32 ± 0.03 eV
**C=C1CCC(C)([SiH3])C1**
  C=C(C)CCC(=C)[SiH3]   barrier 2.67 ± 0.03 eV
  C=C(C)CCC(C)=[SiH2]   barrier 3.02 ± 0.02 eV
  C=C(C)C/C=C(\C)[SiH3]   barrier 3.40 ± 0.09 eV
  C=C1CC[SiH2]C(C)C1   barrier 3.90 ± 0.09 eV